Easiest reactions found, calculated (gas phase, electronic energies; products apart)

reaction, barrier, reaction energy (kcal/mol)
CO[C@@]1([C@H](C)N)NCO[C@@H]1F -> C=N[C@@](OC)([C@H](C)N)[C@H](O)F | 51.7 ± 0.8 | +13.0 ± 0.8
CO[C@@]1([C@H](C)N)NCO[C@@H]1F -> CO.C[C@H](N)C1=NCO[C@@H]1F | 55.7 ± 0.8 | +13.9 ± 0.8
CO[C@@]1([C@H](C)N)NCO[C@@H]1F -> CC=N.CO[C@H]1NCO[C@@H]1F | 107.8 ± 0.8 | +22.1 ± 0.8
CC(C)N(N)/C=N\O -> CC(C)/N=C/N=O.N | 45.5 ± 0.6 | +7.7 ± 0.6
CC(C)N(N)/C=N\O -> CC(C)N(N)[C]NO | 63.1 ± 0.6 | +27.6 ± 0.6
CC(C)N(N)/C=N\O -> CCC.N/N=C/N=O | 65.2 ± 2.1 | +36.3 ± 2.1
CC(C)N(N)/C=N\O -> CC(C)O/N=C\NN | 66.9 ± 0.6 | -1.2 ± 0.6
OC1=NCC(O)(Br)O1 -> Br.O=C1CN=C(O)O1 | 24.6 ± 0.6 | -1.1 ± 0.6
OC1=NCC(O)(Br)O1 -> Br.O=C=NCC(=O)O | 30.4 ± 0.6 | -7.3 ± 0.6
OC1=NCC(O)(Br)O1 -> Br.Oc1cnc(O)o1 | 35.1 ± 0.6 | +16.9 ± 0.6
OC1=NCC(O)(Br)O1 -> O=C(Br)CNC(=O)O | 36.0 ± 0.6 | -22.8 ± 0.6
OC1=NCC(O)(Br)O1 -> O=C(Br)CN=C(O)O | 43.2 ± 0.6 | -1.7 ± 0.6
OC1=NCC(O)(Br)O1 -> O=C1NCC(O)(Br)O1 | 43.2 ± 0.6 | -14.9 ± 0.6
C=C1C[SiH2]SC1=O -> C=C(C=O)C[SiH]=S | 51.0 ± 0.5 | +21.2 ± 0.5
C=C1C[SiH2]SC1=O -> CC1=C([O-])[S+]=[SiH]C1 | 53.6 ± 0.5 | +38.0 ± 2.1
C=C1C[SiH2]SC1=O -> C=C1C[SiH2]OC1=S | 63.2 ± 0.5 | +2.4 ± 0.5
C=C1C[SiH2]SC1=O -> C=C1[CH-][SiH2][SH+]C1=O | 73.7 ± 0.5 | +64.7 ± 0.5
C=C1C[SiH2]SC1=O -> C=C1C[SiH]=[S+][C-]1O | 83.3 ± 0.5 | +46.1 ± 0.5